Computed reactions and their energies (gas phase, electronic energies; products apart; closed-shell steps only; from a machine-learned potential, ±0.7 kcal/mol)

**CCC(=O)C(Cl)(CC)CF**

| product | reaction energy (kcal/mol) | kind |
|---|---|---|
| C/C=C(\CF)C(=O)CC.Cl | 17.3 | loss of hydrogen chloride |
| CCC(=O)/C(=C/F)CC.Cl | 15.0 | loss of hydrogen chloride |
| CCC(=O)C(F)(CC)CCl | -2.6 |  |
| C=C.CC/C(O)=C(/Cl)CF | 35.9 | loss of ethylene |
| C/C=C(\O)C(Cl)(CC)CF | 10.5 | [1,3] hydrogen shift |
| CC=C=O.CCC(Cl)CF | 28.2 |  |